Calculated reaction energies (electronic energies, gas phase; reactants and products apart; ±0.7 kcal/mol)

From OC(S)OCF.SC[SiH2]Cl

| product | reaction energy (kcal/mol) | kind |
|---|---|---|
| FCO[C@H](S)O[Si@H](Cl)CS.[H][H] | -19.7 |  |
| COC(O)S.F[SiH](Cl)CS | -47.1 |  |
| CS.FCOC(S)O[SiH2]Cl | -21.3 |  |